Isomers by computed energy, eV (gas phase, no zero-point energy; best shapes found; ±0.03 eV)

C/N=C/C(O)C(C)(C)N < CN/C=C(/O)C(C)(C)N < CN[C@@H]1O[C@H]1C(C)(C)N
0.00, 0.41, 0.70

---

C=CC(C)/C=C(\C)C=N < C=C(C=N)C1[C@@H](C)[C@@H]1C < C=C[C@@]1(C)C[C@@]1(C)C=N
0.00, 0.24, 0.40

---

C=NC1CNC(C)=N1 < C[C@@]12C=N[C@@H](CN1)N2 < C=N/C(C)=N/C(C)=N < C=N/C(C)=N\C=N/C < C=[NH+]C1CN=C(C)[N-]1 < C=NC1C[NH2+]C(=C)[N-]1
0.00, 0.24, 0.33, 0.84, 1.77, 2.16

---

C[Si@@H]1C=N[C@](C)(CS)C1 < C[Si@@H]1C=N[C@@](C)(CS)C1 < C/C(=C\[SiH](C)C=N)CS < C[C@@H](CS)[C@@H]1N=C[Si@H]1C < C/C(=C/S)[C@@H]1[C@@H](N)[Si@H]1C < C=C(CS)[C@@H]1[C@H](N)[Si@H]1C
0.00, 0.02, 0.71, 0.96, 1.45, 1.64

---

CC1=NC1(C)CCC=O < C=CO/N=C(\C)C(=C)C < C=C(C)C(=C)N1OC1C
0.00, 0.95, 1.52

---

C=C1[B-]2(C)C(CC)[P+]12C < C#CB(C)C(CC)PC < C=C1B(C)[C@@H](PC)[C@@H]1C < CB=C1CCPC1CC
0.00, 0.51, 0.57, 0.80

---

NC1(Cl)CC=CC1=O < C#CC(=O)C(C)(N)Cl < CC(=[NH2+])C([O-])=C=CCl
0.00, 1.59, 2.33

---

CC#C/N=C(/C)N < CC=C=NC(C)=N < C=C(N)NC#CC < C=C=C=NC(C)N < C=C([NH3+])[N-]C#CC
0.00, 0.03, 0.71, 1.02, 2.22

---

C=C1N=CCC(C)O1 < CC1=N[C@H]2C[C@H](C2)O1 < CC(=O)NC1C=CC1 < C=C1N[C@H]2C[C@H](C2)O1 < C=C=N[C@H]1C[C@@H](O)C1
0.00, 0.08, 0.09, 0.81, 1.32

---

C[C@H]1N(C=O)P(S)C[C@]1(C)S < C[C@H]1NC(=O)P(S)C[C@]1(C)S < C[C@H]1N=C(O)S[C@@]1(C)CPS < C[C@@H](N=C=O)[C@@](C)(S)CPS < C[C@H]1N=C(O)C[C@]1(S)CPS
0.00, 0.36, 0.75, 0.85, 0.91